Calculated reactions, lowest barriers found (gas phase, electronic energies; relative to the pair in contact; products in contact)

Reactant: C=C=CC(F)(F)F.C[S-]
Product: CSC/[C-]=C/C(F)(F)F
Barrier: 7.6 ± 0.7 kcal/mol
Reaction energy: 3.2 ± 0.7 kcal/mol

Reactant: C=C=CC(F)(F)F.C[S-]
Product: [CH2-]/C(=C/C(F)(F)F)SC
Barrier: 9.0 ± 0.7 kcal/mol
Reaction energy: -13.7 ± 0.7 kcal/mol

Reactant: C=C=CC(F)(F)F.C[S-]
Product: CS.[CH2-]C#CC(F)(F)F
Barrier: 9.3 ± 0.6 kcal/mol
Reaction energy: 8.9 ± 0.6 kcal/mol

Reactant: C=C=CN.C[S-]
Product: [CH2-]/C(=C/N)SC
Barrier: 14.2 ± 0.4 kcal/mol
Reaction energy: 8.3 ± 0.4 kcal/mol

Reactant: C=C=CN.C[S-]
Product: [CH2-]/C(=C\N)SC
Barrier: 14.3 ± 0.4 kcal/mol
Reaction energy: 5.3 ± 2.0 kcal/mol

Reactant: C=C=CN.C[S-]
Product: N.[C-]#CCSC
Barrier: 55.7 ± 0.4 kcal/mol
Reaction energy: 18.3 ± 0.4 kcal/mol

Reactant: C=C=CCN.C=[NH2+]
Product: C=C(/C=C/N)C[NH3+]
Barrier: 8.0 ± 0.5 kcal/mol
Reaction energy: -50.8 ± 0.5 kcal/mol

Reactant: C=C=CC=C.C=[NH2+]
Product: C=C[CH+]C(=C)CN
Barrier: 6.3 ± 0.5 kcal/mol
Reaction energy: -14.6 ± 0.5 kcal/mol

Reactant: C=C=CC=C.C=[NH2+]
Product: C=CC#CCC[NH3+]
Barrier: 15.8 ± 0.5 kcal/mol
Reaction energy: -24.3 ± 0.5 kcal/mol

Reactant: C=C=CC=C.C=[NH2+]
Product: C#CC(C=C)[NH2+]C
Barrier: 29.2 ± 0.5 kcal/mol
Reaction energy: -13.0 ± 0.5 kcal/mol

Reactant: C=C=CC=C.C=[NH2+]
Product: C=C=C=CC[NH2+]C
Barrier: 32.7 ± 0.6 kcal/mol
Reaction energy: -11.7 ± 0.5 kcal/mol